Computed reactions, easiest found (gas phase, no zero-point energy; reactants and products apart; closed-shell steps only)

product, reaction energy, barrier (kJ/mol)

BCNCC(O)CO
BCNCC(=C)O.O	31 ± 2	324 ± 2  (loss of water)
BCN/C=C/CO.O	52 ± 2	335 ± 2  (loss of water)
BCNCCO.C=O	97 ± 2	418 ± 2  (loss of formaldehyde)

---

C[C@@H](Cl)C[C@@H](S)Cl
CC(Cl)CC=S.Cl	58 ± 2	175 ± 2  (loss of hydrogen chloride)
CC(Cl)/C=C/S.Cl	61 ± 2	208 ± 2  (loss of hydrogen chloride)
C/C=C\C(S)Cl.Cl	79 ± 2	239 ± 2  (loss of hydrogen chloride)
C=CCC(S)Cl.Cl	80 ± 2	242 ± 2  (loss of hydrogen chloride)
C/C=C/C(S)Cl.Cl	74 ± 2	242 ± 2  (loss of hydrogen chloride)
CC(Cl)/C=C\Cl.S	78 ± 2	305 ± 9  (loss of hydrogen sulfide)
C[C@@H](CCl)[C@@H](S)Cl	2 ± 2	339 ± 3

---

O=CCC#CC(Cl)=C=S
O=CC=C=C1C(S)=C1Cl	108 ± 3	205 ± 3
S=C1OC2CC2=C=C1Cl	131 ± 3	212 ± 3
C=C=C(C=O)C(Cl)=C=S	-27 ± 3	233 ± 3  ([1,3] shift of a group)
S=C=C(Cl)c1ccco1	-145 ± 3	235 ± 3
S=C=C(Cl)C1=C=CCO1	131 ± 3	264 ± 3
O=CC=C=C=C(Cl)C=S	-14 ± 3	284 ± 3  ([1,5] hydrogen shift)
C=C=C=C(Cl)C(=S)C=O	2 ± 3	291 ± 3  ([1,5] shift of a group)

---

NNc1ncc(Br)o1
N/N=c1/[nH]cc(Br)o1	48 ± 2	271 ± 2  ([1,3] hydrogen shift)
BrC1C=NC2(NN2)O1	86 ± 2	361 ± 2

---

C[C@@H]([C@@H](Cl)N(C)C)[Si@@H](C)ON
C[C@@H]([C@@H](Cl)N(C)C)[Si@@](C)(N)O	-316 ± 3	233 ± 3
C[C@H](O[Si@@H](C)N)[C@@H](Cl)N(C)C	-240 ± 3	234 ± 9
CO[Si@@H](N)[C@@H](C)[C@@H](Cl)N(C)C	-196 ± 3	244 ± 3
C[SiH2][C@@H](C)[C@@H](Cl)N(C)C.N=O	263 ± 3	349 ± 3
[CH2-][NH+](C)C(Cl)C(C)[SiH](C)ON	290 ± 3	376 ± 3  ([1,2] hydrogen shift)
C.C/C(=[SiH]/ON)C(Cl)N(C)C	224 ± 3	402 ± 3  (loss of methane)

---

C=CCCON.N[SiH2]C(N)O
C[C@@H](CCON)[Si@@H](N)[C@@H](N)O	-133 ± 3	181 ± 3  (addition)
NOCCCCN[SiH2]C(N)O	-67 ± 3	267 ± 3  (addition)
C[C@@H](CCON)N[SiH2][C@H](N)O	-86 ± 3	273 ± 3  (addition)
NOCCCCC(N)(O)[SiH2]N	-110 ± 3	356 ± 3  (addition)

---

F[C@@H]1OC[C@@](F)(Cl)O1
Cl.FC1=COC(F)O1	118 ± 2	224 ± 2  (loss of hydrogen chloride)
F.FC1OC=C(Cl)O1	94 ± 2	286 ± 2  (loss of hydrogen fluoride)
O=COC(F)(Cl)CF	12 ± 2	349 ± 2
FC1(F)COC(Cl)O1	-7 ± 2	356 ± 3
F[C@@H]1O[C@@H](Cl)[C@@H](F)O1	7 ± 2	365 ± 2
CC(F)(Cl)OC(=O)F	-55 ± 2	404 ± 9

---

N=C(ON)C1=CSCO1
NNC(=O)C1=CSCO1	-119 ± 3	233 ± 3  ([1,3] shift of a group)
NOC1=C(C=S)OCN1	68 ± 3	269 ± 3  ([1,5] shift of a group)
[NH-]/C(ON)=C1\C[S+]=CO1	174 ± 3	302 ± 3  (hydrogen shift)
NOC1=NC12CSCO2	127 ± 3	313 ± 3

---

CO[C@@H](C(C)C)[C@@H](C)N
CC(C)=CC(C)N.CO	59 ± 3	295 ± 3  (loss of methanol)
C.COC(C=N)C(C)C	61 ± 3	352 ± 9  (loss of methane)
CCN.COC=C(C)C	89 ± 3	470 ± 3
COCC(C)(N)C(C)C	-1 ± 3	486 ± 3

---

C#CNCNS.NN(O)COO
C=C(NCNS)OOCN(N)O	-150 ± 4	160 ± 4  (addition)

---

CC1=C(C)CC(N)C=C1
CC1=CCC(N)C=C1C	-1 ± 3	192 ± 3  ([1,5] hydrogen shift)
CC1=C[C@@H]2[C@@H](N)[C@@H]2[C@@H]1C	50 ± 3	287 ± 3

---

NOC1=CN1.O=C1OCCS1
NO[C@@]1(O[C@@H]2OCCS2)C=N1	-119 ± 3	121 ± 3  (addition)